Calculated reactions, lowest barriers found (gas phase, electronic energies; reactants and products apart; closed-shell steps only)

reaction, barrier, reaction energy (kJ/mol)
C/N=N\CS.[O-]C1=C2C1[N+]2=S -> C/N=N\CSC1C([O-])=C[N+]1=S | 42 ± 3 | -360 ± 3
CC(C)(Br)COC(=O)O -> CC(C)(Br)CO.O=C=O | 184 ± 3 | -8 ± 3
CC(C)(Br)COC(=O)O -> Br.C=C(C)COC(=O)O | 217 ± 3 | 97 ± 3
CC(C)(Br)COC(=O)O -> Br.CC(C)=COC(=O)O | 222 ± 3 | 88 ± 3
CC(C)(Br)COC(=O)O -> CC(CBr)COC(=O)O | 287 ± 3 | 10 ± 3
CC(C)(Br)COC(=O)O -> CC1(Br)COC(O)(O)C1 | 358 ± 3 | 48 ± 3
BCC(C)C=S.CC#CSNS -> BC/C(C)=C\S/C(=C/C)SNS | 98 ± 4 | -179 ± 4
C/C=N\CN(C)C(=O)CC -> C=NC(=O)CC.C=NCC | 244 ± 3 | 118 ± 3
C/C=N\CN(C)C(=O)CC -> C/C=N\CN(C)/C(O)=C/C | 285 ± 3 | 101 ± 3
C/C=N\CN(C)C(=O)CC -> C=NC/N=C\C.CCC=O | 369 ± 3 | 159 ± 3
C/C=N\CN(C)C(=O)CC -> C/C=N\CCC.CN=C=O | 462 ± 3 | 58 ± 3
CCC(N)C#CC(C)C -> CCC([NH3+])C#C[C-](C)C | 262 ± 3 | 244 ± 3
CCC(N)C#CC(C)C -> C/C=C/C#CC(C)C.N | 318 ± 3 | 49 ± 3
CCC(N)C#CC(C)C -> C#CC(C)C.CCC=N | 319 ± 3 | 88 ± 3
CCC(N)C#CC(C)C -> CCC1N/C1=C/C(C)C | 389 ± 3 | 34 ± 3
CCC(N)C#CC(C)C -> CC(C)[C@@H]1/C(=C/N)[C@H]1C | 407 ± 3 | 7 ± 3
CCC(N)C#CC(C)C -> CC.CC(C)C#CC=N | 443 ± 3 | 77 ± 3
CCC(N)C#CC(C)C -> CC(C)C#CCC(C)N | 480 ± 3 | -9 ± 3
CNOC(C)(C)C(C)C -> C=C(C)C(C)C.C[NH2+][O-] | 186 ± 3 | 165 ± 3
CNOC(C)(C)C(C)C -> C=N.CC(C)C(C)(C)O | 245 ± 3 | -72 ± 3
CNOC(C)(C)C(C)C -> CC(C)C(C)(C)[NH+](C)[O-] | 247 ± 9 | 61 ± 3
CNOC(C)(C)C(C)C -> C=C(C)C(C)C.CNO | 264 ± 3 | 81 ± 3
CNOC(C)(C)C(C)C -> CC(=O)C(C)(C)C.CN | 291 ± 9 | -121 ± 3